Reactions found by calculation (electronic energies, gas phase; reactants and products apart; closed-shell steps only)

CS(=O)([CH2:1]S(=O)(=O)Cl)=[O:2].O[CH:4]=[O:3] → CS(=O)(=[CH:1]S(=O)(=O)Cl)[O:2][CH:4](O)[OH:3] (addition): broken C1–H5; formed O2–C4, H5–O3; barrier 40.5 ± 0.8 kcal/mol, reaction energy 31.6 ± 0.9 kcal/mol

CS(=O)([CH2:1]S(=O)(=O)Cl)=[O:2].O=CO → CS(=O)(=[CH:1]S(=O)(=O)Cl)[OH:2].O=CO (hydrogen shift, carried by another molecule): broken C1–H3; formed O2–H3; barrier 42.7 ± 0.9 kcal/mol, reaction energy 28.8 ± 0.8 kcal/mol

CS(=O)(=O)[CH2:1][S:2](=O)(Cl)=[O:3].O=C[OH:4] → CS(=O)(=O)[CH2:1][O:4]C=O.O=[S:2](Cl)[OH:3] (exchange): broken C1–S2, O4–H5; formed C1–O4, O3–H5; barrier 79.2 ± 0.8 kcal/mol, reaction energy 4.2 ± 0.8 kcal/mol

C=C[C:5](OC)=[CH2:4].COC[S:1](=O)(=[O:2])[Cl:3] → C=C[C:5](OC)([Cl:3])[CH2:4][O:2][S:1](=O)COC (two become one): broken S1–Cl3; formed O2–C4, Cl3–C5; barrier 60.6 ± 2.2 kcal/mol, reaction energy -1.0 ± 0.9 kcal/mol

CC1=C[C@H:1]([C@H](O)CF)[C@@H:2]1N → CC(/C=[CH:1]/C(O)CF)=[CH:2]/N (ring opening): broken C1–C2; barrier 44.3 ± 0.7 kcal/mol, reaction energy -9.1 ± 0.7 kcal/mol

C[C:1]1=[CH:2][C@H]([C@H](O)CF)[C@@H]1[NH2:3] → C[C@:1]12[C@H]([C@@H]([C@H](O)CF)[CH2:2]1)[NH:3]2 (rearrangement): broken N3–H4; formed C1–N3, C2–H4; barrier 87.6 ± 0.7 kcal/mol, reaction energy 14.1 ± 0.7 kcal/mol

CC1=C[C@H:1]([C@@H:2](CF)[OH:3])[C@@H]1N → CC1=C[CH2:1]C1N.FC[CH:2]=[O:3] (fragmentation): broken C1–C2, O3–H4; formed C1–H4; barrier 94.1 ± 0.7 kcal/mol, reaction energy 21.9 ± 0.7 kcal/mol

C[C@]1([C@@](N)([SH:1])[N:2]=O)CN1 → C[C@]1([C@@](N)([S-:1])[NH+:2]=O)CN1 ([1,3] hydrogen shift): broken S1–H3; formed N2–H3; barrier 22.1 ± 0.6 kcal/mol, reaction energy 9.7 ± 0.6 kcal/mol

C[C@]1([C@@](N)([SH:1])[N:2]=[O:3])CN1 → C[C@]1([C@@]2(N)[S:1][N:2]2[OH:3])CN1 (rearrangement): broken S1–H4; formed S1–N2, O3–H4; barrier 39.7 ± 2.1 kcal/mol, reaction energy -0.7 ± 0.6 kcal/mol

N[C@:3](S)(N=[O:4])[C@@:2]1([CH3:1])CN1 → C1N[C:2]1=[CH2:1].N/[C:3](S)=N\[OH:4] (fragmentation): broken C1–H5, C2–C3; formed O4–H5; barrier 46.3 ± 0.6 kcal/mol, reaction energy 15.0 ± 0.6 kcal/mol

C=C/[CH:3]=[CH:4]/OC.COC(=O)[CH2:1]S(=O)(Cl)=[O:2] → C=C[CH:3]([O:2]S(=O)(Cl)=[CH:1]C(=O)OC)[CH2:4]OC (addition): broken C1–H5; formed O2–C3, H5–C4; barrier 58.9 ± 1.1 kcal/mol, reaction energy 30.5 ± 1.1 kcal/mol

CC(=O)[OH:3].O=[S:1](Cl)(CC1CO1)=[O:2] → CC(=O)[O:3][S:1](=O)(Cl)(CC1CO1)[OH:2] (addition): broken O3–H4; formed S1–O3, O2–H4; barrier 57.0 ± 0.8 kcal/mol, reaction energy 50.3 ± 0.8 kcal/mol